Calculated reaction energies (electronic energies, gas phase; reactants and products apart; closed-shell steps only; ±0.6 kcal/mol)

C1C[C@@:2]2([Br:1])[C@@H:3](C1)[NH:4]2>>C1C[C:2](=[NH:4])[CH:3]([Br:1])C1
broken Br1–C2, C3–N4; formed Br1–C3
reaction energy -16.5 kcal/mol

C1C[C@@H]2[C@:2]([Br:1])(C1)[NH:3]2>>C1CC2[C:2](=[N:3]2)C1.[BrH:1]
broken Br1–C2, N3–H4; formed Br1–H4
reaction energy 46.5 kcal/mol

Br[C@]12CC[CH2:1][C@H:2]1[NH:3]2>>BrC1([NH2:3])CC[CH:1]=[CH:2]1
broken C1–H4, C2–N3; formed N3–H4
reaction energy -16.1 kcal/mol

Br[C@@:1]12[C@@H](CC[CH2:2]1)[NH:3]2>>Br[C:1]1=[CH:2]CCC1[NH2:3]
broken C1–N3, C2–H4; formed N3–H4
reaction energy -9.5 kcal/mol

Br[C@@:1]12CC[CH2:2][C@@H:3]1[NH:4]2>>Br[C:1](CC[CH:2]=[CH2:3])=[NH:4]
broken C1–C3, C2–H5, C3–N4; formed C3–H5
reaction energy -1.6 kcal/mol

---

C(=[CH2:3])[OH:4].COC/[CH:1]=[CH:2]/N(C)C>>COC[CH:1]([CH2:2]N(C)C)[CH2:3]C=[O:4]
broken O4–H5; formed C1–C3, C2–H5
reaction energy -27.6 kcal/mol

---

C=CC/[CH:1]=[CH:2]\N(C)C.N[NH2:3]>>C=CC[CH2:1][CH:2](N(C)C)[NH:3]N
broken N3–H4; formed C1–H4, C2–N3
reaction energy -20.2 kcal/mol

---

FC(Cl)=[C:2](F)F.OC1C[NH:1]SN1>>OC1C[NH+:1]([C:2](F)(F)[C-](F)Cl)SN1
formed N1–C2
reaction energy 27.9 kcal/mol

---

CN(C)/[CH:2]=[CH:1]/CC(=O)O.C[OH:3]>>CN(C)[CH:2]([CH2:1]CC(=O)O)[O:3]C
broken O3–H4; formed C1–H4, C2–O3
reaction energy -17.3 kcal/mol

CN(C)/C=C/C[C:1](O)=[O:2].C[OH:3]>>CN(C)/C=C/C[C:1](O)([OH:2])[O:3]C
broken O3–H4; formed C1–O3, O2–H4
reaction energy -2.5 kcal/mol

---

C(=[CH2:3])[OH:4].CN(C)/[CH:2]=[CH:1]\Br>>CN(C)[CH:2]([CH2:1]Br)[CH2:3]C=[O:4]
broken O4–H5; formed C1–H5, C2–C3
reaction energy -30.9 kcal/mol